Easiest reactions found, calculated (gas phase, electronic energies; reactants and products apart; machine-learned potential)

reaction, reaction energy, barrier (kcal/mol)
C#CC1=C(C)C(=O)CS1>>C=C=C1SCC(=O)C1=C,8.9 ± 0.6,52.3 ± 0.6
C#CC1=C(C)C(=O)CS1>>C#CC1=[S+]C=C([O-])C1C,30.6 ± 0.6,61.9 ± 0.7
C#CC1=C(C)C(=O)CS1>>C#CC(=S)/C(C)=C1\CO1,53.2 ± 0.6,62.8 ± 0.6
C#CC1=C(C)C(=O)CS1>>C=C=C1[S+]=CC([O-])=C1C,28.9 ± 2.1,95.0 ± 0.6
C=C1N2CC12N.N#C/N=C/CCl>>C=C1C(=[NH2+])CN1C(CCl)[N-]C#N,-17.3 ± 0.8,-7.0 ± 0.8
C=C1N2CC12N.N#C/N=C/CCl>>N[C@@]12CN=C1C[C@H](CCl)N=C=N2,-43.7 ± 0.9,0.6 ± 0.9
C=C1N2CC12N.N#C/N=C/CCl>>CC1=NCC1=N.N#CN/C=C/Cl,-31.3 ± 0.8,9.0 ± 0.8
C=C1N2CC12N.N#C/N=C/CCl>>C=C1N2C[C@@]12N[C@@H](CCl)NC#N,-15.7 ± 0.8,30.4 ± 0.8
C=C1N2CC12N.N#C/N=C/CCl>>C=C1N2CC12NC(=N)/N=C/CCl,-19.2 ± 0.9,53.7 ± 0.9